[R]CC(=O)C(C)=O: computed barriers for 14 substituents R (gas phase, no zero-point energy; closed-shell steps only; lowest routes found; machine-learned potential)

R = 4-pyridyl: CC(=O)C(=O)Cc1ccncc1 → CC1(O)O/C1=C/c1ccncc1

R,barrier / kcal/mol,reaction energy / kcal/mol
cyano,46.3 ± 0.6,30.1 ± 0.6
propynyl,50.2 ± 0.4,30.8 ± 0.4
2-furyl,50.6 ± 0.5,30.4 ± 0.4
dihydroxyboryl,51.8 ± 0.6,36.0 ± 0.6
2-thienyl,51.8 ± 0.8,30.7 ± 0.8
4-pyridyl,52.2 ± 0.8,30.9 ± 0.8
difluoromethyl,54.0 ± 0.6,34.3 ± 0.6
bromo,54.9 ± 0.5,35.9 ± 0.5
dimethylamino,55.0 ± 0.6,32.2 ± 0.6
2-hydroxyethyl,58.4 ± 0.4,34.2 ± 0.4
phenyl,58.9 ± 0.5,31.6 ± 0.5
2-oxopropyl,59.3 ± 0.5,34.8 ± 0.4
4-aminophenyl,59.4 ± 0.9,32.1 ± 0.9
hydroxymethyl,59.4 ± 0.3,36.6 ± 0.3